Isomers by computed energy, kcal/mol (electronic energies, gas phase; best shapes found; ±0.5 kcal/mol)

COCN(C)C=O < COC/N=C(/C)O < CO/C=N/CCO < C=NCC(O)OC < COCNCC=O < C=NC(O)COC < COCN1CC1O < [CH2-]/[N+](=C\O)COC
0.0, 1.8, 11.3, 15.4, 16.5, 20.1, 34.4, 58.0

C=C/C=C(/C=C)C(C)O < C=C[C@@H]1CC=C1[C@H](C)O < C[C@@H]1O[C@@H](C)[C@@H]2CC=C12
0.0, 11.1, 11.3